Computed reactions, easiest found (electronic energies, gas phase; relative to separate molecules; closed-shell steps only; from a machine-learned potential)

product, reaction energy, barrier (kJ/mol)

COCc1ccncc1.F
COCC1=CC(F)NC=C1	+37 ± 3	130 ± 3
COCC1(F)C=CN=CC1	+73 ± 3	247 ± 3
COCC1=CC=NC(F)C1	+64 ± 3	250 ± 3
COCC1=CC=NCC1F	+78 ± 3	269 ± 3
COC[C@H]1C=CN=C[C@@H]1F	+89 ± 3	292 ± 3


C[C@@]1(N)C[C@]1(C)P
C=C(C)C(C)(N)P	-20 ± 2	232 ± 2
CC(=N)CC(C)P	-56 ± 2	236 ± 9
CC(=N)C(C)(C)P	-59 ± 2	240 ± 2